Calculated start, saddle point and product (electronic energies, gas phase; ±0.6 kcal/mol)

CC(=O)NC1CCC1=O → C=C.CC(=O)NC=C=O (retro-[2+2] cycloaddition)

Start (Å)
O -0.61 0.05 2.70
C 0.09 0.61 1.90
C 0.10 0.61 0.38
C 1.64 0.75 0.50
C 1.47 1.25 1.96
N -0.52 -0.52 -0.24
C -0.89 -0.47 -1.55
C -1.68 -1.66 -2.06
O -0.60 0.47 -2.27
H -0.31 1.54 -0.03
H 2.12 -0.23 0.46
H 2.11 1.42 -0.21
H 1.41 2.34 2.01
H 2.14 0.88 2.73
H -0.89 -1.24 0.36
H -1.85 -2.41 -1.29
H -2.63 -1.30 -2.44
H -1.13 -2.10 -2.89

Saddle point (Å), 47.2 kcal/mol above the start
O 0.90 -1.12 2.07
C 0.88 -0.24 1.25
C 0.23 0.18 0.13
C 2.71 0.66 0.95
C 1.91 1.38 1.80
N -0.88 -0.54 -0.32
C -1.59 -0.14 -1.42
C -2.71 -1.07 -1.83
O -1.32 0.87 -2.04
H 0.48 1.07 -0.42
H 3.28 -0.18 1.30
H 2.85 0.96 -0.08
H 1.43 2.29 1.47
H 1.87 1.15 2.85
H -1.13 -1.38 0.16
H -3.02 -1.73 -1.02
H -3.55 -0.47 -2.17
H -2.36 -1.68 -2.66

Product (Å), +35.0 kcal/mol from the start
O 1.10 -1.22 2.39
C 0.56 -0.81 1.44
C -0.04 -0.36 0.36
C 3.08 1.29 0.81
C 2.32 2.01 1.63
N -1.17 -0.98 -0.22
C -1.73 -0.44 -1.34
C -2.90 -1.21 -1.91
O -1.30 0.58 -1.85
H 0.33 0.53 -0.12
H 3.55 0.37 1.14
H 3.24 1.59 -0.21
H 1.86 2.93 1.31
H 2.16 1.71 2.66
H -1.54 -1.83 0.16
H -3.31 -1.93 -1.21
H -3.66 -0.50 -2.21
H -2.56 -1.74 -2.80

Changing bonds at start, saddle and product (Å; atoms numbered as listed): C2–C5 1.52, 2.00, 3.34; C3–C4 1.56, 2.65, 3.56